Calculated reactions, lowest barriers found (electronic energies, gas phase; products apart; ±3 kJ/mol)

product, barrier, reaction energy (kJ/mol)

O=C1COC(O)(Cl)C(=S)C1
Cl.O=C1COC(=O)C(=S)C1	84	14  (loss of hydrogen chloride)
O=C(CO)CC(=S)C(=O)Cl	196	5
O=C(CCl)CC(=S)C(=O)O	236	-49
O=CC(=O)C/C(S)=C(/O)Cl	262	33
O[C@@]12CO[C@@](Cl)(O1)C(=S)C2	265	32
OC1=COC(O)(Cl)C(=S)C1	294	34  ([1,3] hydrogen shift)